Calculated relative energies of isomers, kcal/mol (gas phase, electronic energies; best shapes found; from a machine-learned potential)

| isomer | energy |
|---|---|
| CC([O-])C1CCC1 | 0.0 |
| CC1[CH-]CCCO1 | 17.1 ± 2.0 |
| [CH2-][C@H]1CCO[C@@H]1C | 19.6 ± 2.0 |
| C[C@H](O)[C@H]1[CH-]CC1 | 23.2 ± 0.3 |
| CC(O)[C-]1CCC1 | 24.2 ± 0.3 |
| [CH2-]C(O)C1CCC1 | 25.2 ± 0.3 |
| C[C-](O)C1CCC1 | 33.1 ± 2.0 |
| [CH2-]C[C@H]1CO[C@@H]1C | 39.3 ± 2.0 |

| isomer | energy |
|---|---|
| OCN1CCCN1 | 0.0 |
| C=NN(CC)CO | 8.6 ± 0.5 |
| C=NNCCCO | 9.5 ± 0.5 |

| isomer | energy |
|---|---|
| CC1(CC=O)OCCO1 | 0.0 |
| CC1(C2CO2)OCCO1 | 21.0 ± 0.4 |
| C[C@]12OC[C@H](O1)[C@@H]2CO | 21.1 ± 0.4 |
| C=C(OCCO)C1CO1 | 38.2 ± 0.4 |
| CC1(C2[CH-][OH+]2)OCCO1 | 84.4 ± 0.4 |

| isomer | energy |
|---|---|
| CC([O-])c1ccccc1 | 0.0 |
| C[C-](O)c1ccccc1 | 14.8 ± 0.4 |
| CC(O)c1[c-]cccc1 | 15.4 ± 0.4 |
| [CH2-]C(O)c1ccccc1 | 25.1 ± 0.4 |
| CO[CH-]c1ccccc1 | 27.0 ± 0.5 |

| isomer | energy |
|---|---|
| CCC(Cl)CN=C=O | 0.0 |
| OC1=NCCCC1Cl | 1.0 ± 0.6 |
| C=NC(=O)C(Cl)CC | 17.7 ± 0.6 |
| C=N/C(O)=C(\Cl)CC | 32.1 ± 0.6 |
| CCC1(Cl)O/C1=N/C | 45.9 ± 0.6 |

| isomer | energy |
|---|---|
| CC1=CC(N)SNC1=O | 0.0 |
| CC1=CC(N)SN=C1O | 4.0 ± 0.6 |
| CC1=C(O)NSC(N)=C1 | 15.3 ± 0.6 |
| C=C(C)/C(O)=N\SC=N | 21.7 ± 0.6 |
| C[C@H]1C(O)=NS[C@@H]2N[C@@H]21 | 21.7 ± 0.6 |
| CC(/C=C\N)=C(\O)N=S | 30.8 ± 2.1 |
| CC1=C(O)N=S2NC2C1 | 47.6 ± 0.7 |